[3,3] sigmatropic shift, calculated (gas phase, electronic energies; closed-shell steps only; ±0.6 kcal/mol)

barrier, reaction energy in kcal/mol
- C=CCCC#Cc1cccs1 → C=C=C(CC=C)c1cccs1: 34.7, 0.6
- C#CCNC(C)=O → C=C=COC(C)=N: 50.1, 17.0
- C#CCc1ccc(Cl)cc1 → C=C=CC1C=C=CC=C1Cl: 104.5, 76.6
- C/C=C(/C)OC(=O)C#CO → CC(=O)C(C)C(O)=C=C=O: 27.4, -23.5
- C#CCOc1ccccc1 → C=C=CC1C=CC=CC1=O: 39.2, 5.7
- [SiH3]C#CCOc1ccccc1 → C=C=C([SiH3])C1C=CC=CC1=O: 40.0, 10.7